Calculated reaction path (gas phase, no zero-point energy; machine-learned potential, ±0.6 kcal/mol)

CN[C@H](CO)[C@@](O)(Cl)CO → CNC(CO)C(=O)CO.Cl (loss of hydrogen chloride)

Reactant (Å):
C 0.706 1.588 1.133
N 1.265 0.526 0.306
C 0.417 -0.082 -0.707
C 0.133 0.944 -1.799
O 1.353 1.426 -2.321
C -0.864 -0.742 -0.175
O -1.831 0.218 0.060
Cl -1.458 -1.903 -1.474
C -0.630 -1.600 1.063
O 0.399 -2.539 0.895
H 0.432 2.435 0.507
H 1.479 1.923 1.821
H -0.178 1.303 1.709
H 1.701 -0.190 0.869
H 1.009 -0.880 -1.153
H -0.419 0.480 -2.613
H -0.475 1.759 -1.402
H 1.951 1.480 -1.566
H -2.625 -0.214 0.392
H -0.330 -0.938 1.874
H -1.578 -2.074 1.338
H 0.130 -3.141 0.195

Transition state (Å), 30.4 kcal/mol above it:
C 0.801 1.601 1.265
N 1.364 0.611 0.355
C 0.450 0.082 -0.644
C 0.154 1.127 -1.713
O 1.365 1.600 -2.247
C -0.779 -0.547 -0.064
O -1.911 -0.121 -0.454
Cl -1.889 -2.772 -1.240
C -0.645 -1.522 1.073
O 0.312 -2.495 0.803
H 0.498 2.484 0.704
H 1.570 1.904 1.969
H -0.067 1.253 1.838
H 1.826 -0.138 0.849
H 0.953 -0.764 -1.126
H -0.416 0.672 -2.520
H -0.444 1.943 -1.297
H 1.982 1.657 -1.508
H -2.526 -0.916 -0.415
H -0.287 -0.926 1.920
H -1.625 -1.930 1.318
H -0.096 -3.023 0.089

Product (Å), at 5.9 kcal/mol:
C 0.829 1.653 1.297
N 1.430 0.697 0.377
C 0.536 0.176 -0.649
C 0.256 1.254 -1.686
O 1.472 1.785 -2.163
C -0.745 -0.440 -0.107
O -1.830 -0.219 -0.614
Cl -2.744 -3.234 -0.953
C -0.608 -1.419 1.051
O 0.278 -2.467 0.703
H 0.558 2.560 0.761
H 1.564 1.922 2.053
H -0.069 1.286 1.808
H 1.882 -0.058 0.871
H 1.072 -0.639 -1.141
H -0.283 0.830 -2.528
H -0.376 2.036 -1.255
H 2.071 1.783 -1.407
H -2.722 -1.947 -0.839
H -0.176 -0.913 1.913
H -1.598 -1.785 1.319
H -0.208 -3.077 0.140

Bond lengths, start to saddle to product (Å; atoms in order): C6–Cl8 1.84, 2.75, 3.54; O7–H19 0.96, 1.01, 1.96; Cl8–H19 2.77, 2.13, 1.29


C[C@H]1OC=C(S)O[C@@H]1C → C[C@@H](O)[C@@H](C)OC=C=S

Reactant (Å):
C -1.070 -0.166 1.984
C -0.116 -0.449 0.849
O -0.566 -1.653 0.227
C 0.034 -1.886 -0.975
C 0.773 -0.976 -1.623
S 1.719 -1.404 -3.027
O 0.916 0.313 -1.186
C -0.051 0.662 -0.189
C 0.386 1.993 0.372
H -2.066 0.048 1.596
H -0.730 0.682 2.575
H -1.134 -1.037 2.631
H 0.900 -0.615 1.223
H -0.133 -2.874 -1.367
H 1.125 -0.562 -3.885
H -1.032 0.737 -0.669
H 1.300 1.877 0.954
H -0.386 2.422 1.006
H 0.587 2.680 -0.446

Transition state (Å), 45.4 kcal/mol above it:
C -1.093 -0.017 1.889
C -0.066 -0.419 0.858
O -0.412 -1.732 0.434
C 0.075 -2.132 -0.789
C 0.793 -1.370 -1.614
S 1.362 -1.305 -3.232
O 1.067 0.000 -1.151
C -0.005 0.541 -0.321
C 0.366 1.954 0.044
H -2.070 0.114 1.424
H -0.807 0.907 2.388
H -1.172 -0.803 2.636
H 0.937 -0.447 1.299
H -0.224 -3.129 -1.055
H 1.268 0.213 -2.254
H -0.927 0.485 -0.903
H 1.254 1.968 0.673
H -0.454 2.429 0.578
H 0.565 2.534 -0.854

Product (Å), at 27.4 kcal/mol:
C -0.681 -0.392 1.772
C -0.154 -0.400 0.353
O -0.992 -1.298 -0.385
C -0.382 -2.176 -1.232
C 0.893 -2.232 -1.561
S 2.390 -2.347 -1.998
O 0.370 0.789 -1.601
C -0.195 0.967 -0.310
C 0.566 2.021 0.473
H -1.694 0.010 1.801
H -0.047 0.202 2.425
H -0.707 -1.412 2.149
H 0.875 -0.768 0.332
H -1.065 -2.903 -1.646
H 0.250 1.598 -2.102
H -1.250 1.250 -0.400
H 1.591 1.695 0.650
H 0.090 2.237 1.428
H 0.601 2.949 -0.097

Bond lengths, start to saddle to product (Å; atoms in order): C5–O7 1.37, 1.47, 3.07; S6–H15 1.34, 1.81, 4.49; O7–H15 2.84, 1.14, 0.96


C#CC[C@](N)(F)[C@H](C)O → C#CCC(=N)C(C)O.F (loss of hydrogen fluoride)

Reactant (Å):
C 1.363 -1.943 -2.280
C 0.390 -1.622 -1.647
C -0.794 -1.224 -0.894
C -0.474 -0.382 0.336
N 0.301 -1.105 1.261
F -1.755 -0.055 0.880
C 0.167 0.961 -0.017
C 0.521 1.786 1.208
O -0.692 1.679 -0.883
H 2.218 -2.224 -2.841
H -1.456 -0.643 -1.532
H -1.344 -2.107 -0.561
H -0.086 -2.020 1.445
H 0.423 -0.610 2.131
H 1.062 0.746 -0.597
H 0.892 2.754 0.882
H 1.300 1.310 1.802
H -0.358 1.943 1.833
H -1.520 1.813 -0.412

Transition state (Å), 33.8 kcal/mol above it:
C 1.471 -1.840 -2.559
C 0.543 -1.631 -1.822
C -0.575 -1.379 -0.918
C -0.181 -0.506 0.231
N -0.389 -0.919 1.429
F -2.221 0.876 1.035
C 0.335 0.884 -0.051
C 0.814 1.619 1.189
O -0.731 1.511 -0.687
H 2.280 -2.019 -3.222
H -1.362 -0.825 -1.435
H -0.996 -2.318 -0.559
H -0.904 -1.768 1.600
H -0.348 -0.243 2.180
H 1.160 0.768 -0.762
H 1.185 2.592 0.879
H 1.622 1.090 1.699
H -0.026 1.786 1.864
H -1.519 1.374 0.018

Product (Å), at 3.8 kcal/mol:
C 2.259 -1.757 -1.596
C 1.086 -1.699 -1.329
C -0.332 -1.622 -0.983
C -0.628 -0.518 0.004
N -1.279 -0.701 1.082
F -1.801 1.388 2.466
C -0.141 0.885 -0.341
C 1.025 1.271 0.557
O -1.192 1.819 -0.290
H 3.291 -1.815 -1.836
H -0.908 -1.415 -1.889
H -0.672 -2.579 -0.586
H -1.560 -1.668 1.217
H -1.652 0.531 2.048
H 0.191 0.874 -1.379
H 1.391 2.252 0.263
H 1.837 0.548 0.477
H 0.694 1.314 1.595
H -1.452 1.944 0.632

Changing bonds at start, saddle and product (Å; atoms numbered as listed): C4–F6 1.43, 2.59, 3.33; N5–H14 1.01, 1.01, 1.61; F6–H14 2.57, 2.46, 0.97